Loss of hydrogen cyanide: 6 computed examples (gas phase, no zero-point energy; products apart; closed-shell steps only; ±0.6 kcal/mol)

reaction energy in kcal/mol
C=NOC1=N[C@@H]2C[C@@]1(C)C2 | C#N.C[C@@]12C[C@@H](C1)NC2=O | -48.2
C=NN1SSCC(N)=C1OC | C#N.COC1=NSSCC1N | -25.5
[C-]#[N+]C(=O)/C=C\O | C#N.O=C=CC=O | 7.8
C=NN(C)C(=C)PSC | C#N.C/N=C(\C)PSC | -16.4
FC1CC=NO1 | C#N.CC(=O)F | -28.4
N=CSC(O)CN | C#N.NCC(O)S | 11.8